Calculated reaction energies (electronic energies, gas phase; relative to separate molecules; from a machine-learned potential)

# C=CCCN=C=S.F

| product | reaction energy (eV) |
|---|---|
| C=CCC/N=C(\F)S | 0.25 ± 0.02 |
| CC(F)CCN=C=S | -0.76 ± 0.02 |
| FCCCCN=C=S | -0.52 ± 0.02 |


# C#N.CN(C)CN=C=S

| product | reaction energy (eV) |
|---|---|
| CN(C)/C=N/C(=S)C=N | -0.52 ± 0.03 |


# C[C@@]12C[C@@H]1NC(=S)C2=O

| product | reaction energy (eV) |
|---|---|
| C[C@@]12C[C@@H]1N=C(S)C2=O | 0.19 ± 0.03 |
| CC1=C([O-])C(=S)[NH+]=CC1 | 1.28 ± 0.09 |
| CC1(C)C=NC(=S)C1=O | 0.06 ± 0.03 |
| C[C@@]12C(=O)C(=S)[C@@H]1[C@@H]2N | 1.26 ± 0.03 |
| CC1=CC1NC(S)=C=O | 2.77 ± 0.03 |
| CC1CC=NC(=S)C1=O | 0.14 ± 0.03 |